Isomers, calculated energies in kJ/mol (gas phase, no zero-point energy; best shapes found; machine-learned potential)

S=CNN1CC1  0
S/C=N/N1CC1  11 ± 2
C1CN1N1CS1  95 ± 2
SCN1C2CN21  113 ± 2
[CH-]1SN1[NH+]1CC1  338 ± 2

CC1=NC(Cl)C1=S  0
CC(=C=S)/N=C/Cl  17 ± 2
C=C1NC(Cl)C1=S  19 ± 2
CC1=NC=C1SCl  156 ± 2

C#C/C=C(OC)\C(N)=N\C  0
CN=C=C(C=C=CN)OC  96 ± 3
C[N+]#CC(C=C=C[NH-])OC  277 ± 9

CC1=NNC(C(=O)O)C(C)(C)O1  0
C=C(C)C(NNC(C)=O)C(=O)O  23 ± 4
C=C(C)C1NN=C(C)OC1(O)O  74 ± 4